Calculated reaction path (gas phase, electronic energies; machine-learned potential, ±0.7 kcal/mol)

COC1(C)ONC(C)=C1N → CO[C@]1(C)O[C@@]1(N)C(C)=N ([1,3] shift of a group)

Start (Å)
C -1.06 0.02 -2.10
O 0.34 0.23 -1.94
C 0.85 -0.20 -0.69
C 2.34 0.01 -0.78
O 0.58 -1.58 -0.49
N -0.44 -1.73 0.54
C -0.56 -0.44 1.13
C -1.48 -0.29 2.29
C 0.15 0.46 0.46
N 0.31 1.84 0.64
H -1.29 0.27 -3.13
H -1.64 0.67 -1.44
H -1.32 -1.01 -1.90
H 2.80 -0.25 0.17
H 2.74 -0.63 -1.56
H 2.56 1.04 -1.01
H 0.02 -2.37 1.20
H -1.61 0.76 2.54
H -2.45 -0.72 2.06
H -1.10 -0.80 3.18
H 0.29 2.34 -0.24
H -0.37 2.24 1.28

Saddle point (Å), 25.9 kcal/mol above the start
C -1.08 0.06 -2.02
O 0.30 0.33 -1.83
C 0.85 -0.36 -0.69
C 2.36 -0.09 -0.78
O 0.60 -1.68 -0.66
N -0.48 -1.88 1.05
C -0.55 -0.56 1.29
C -1.75 -0.04 2.04
C 0.25 0.29 0.55
N 0.38 1.62 0.70
H -1.36 0.52 -2.96
H -1.69 0.50 -1.22
H -1.27 -1.01 -2.05
H 2.86 -0.53 0.08
H 2.73 -0.56 -1.69
H 2.55 0.98 -0.82
H 0.46 -2.23 1.12
H -2.02 0.96 1.71
H -2.58 -0.72 1.86
H -1.57 -0.01 3.11
H 0.54 2.18 -0.12
H 0.12 2.08 1.55

Product (Å), -20.7 kcal/mol from the start
C 0.77 0.53 -2.87
O 0.45 0.97 -1.56
C 0.33 -0.06 -0.64
C 1.59 -0.82 -0.35
O -0.85 -0.85 -0.80
N -0.91 -1.79 1.83
C -0.75 -0.54 1.66
C -0.50 0.37 2.83
C -0.78 0.11 0.30
N -1.56 1.28 0.24
H 0.66 1.39 -3.52
H 0.08 -0.26 -3.18
H 1.79 0.16 -2.93
H 1.44 -1.48 0.50
H 1.87 -1.42 -1.21
H 2.39 -0.12 -0.12
H -1.07 -2.22 0.92
H -1.30 1.09 2.94
H -0.40 -0.23 3.73
H 0.42 0.95 2.66
H -1.46 1.72 -0.67
H -2.53 1.10 0.44

Bond lengths, start to saddle to product (Å; atoms in order): O5–N6 1.45, 2.03, 2.79; O5–C9 2.29, 2.34, 1.46